Calculated reactions, lowest barriers found (electronic energies, gas phase; reactants and products apart; closed-shell steps only)

{
  "reactant": "C=C1COC(C)(C)N1N",
  "reactions_kcal_mol": [
    {
      "product": "C=C(C)OC/C(C)=N/N",
      "barrier": 62.3,
      "reaction_energy": 10.1,
      "error": 0.7
    },
    {
      "product": "C=C(C)N(N)C(=C)CO",
      "barrier": 71.4,
      "reaction_energy": 19.0,
      "error": 0.6
    }
  ]
}


{
  "reactant": "CC(=O)CN1NS1.CNC1(O)CS1",
  "reactions_kcal_mol": [
    {
      "product": "CN[C@@]1(O[C@](C)(O)CN2NS2)CS1",
      "barrier": 37.3,
      "reaction_energy": -10.7,
      "error": 0.9,
      "type": "addition"
    },
    {
      "product": "CNC1(OC)CS1.O[C]CN1NS1",
      "barrier": 116.2,
      "reaction_energy": 69.5,
      "error": 1.0
    }
  ]
}


{
  "reactant": "CC1CON=C(N)C1",
  "reactions_kcal_mol": [
    {
      "product": "CC1CONC(=N)C1",
      "barrier": 49.5,
      "reaction_energy": 6.0,
      "error": 0.6,
      "type": "[1,3] hydrogen shift"
    },
    {
      "product": "C=C(N)N=O.C=CC",
      "barrier": 68.1,
      "reaction_energy": 47.3,
      "error": 0.6,
      "type": "retro-[4+2] cycloaddition"
    },
    {
      "product": "C=C(C)C/C(N)=N\\O",
      "barrier": 82.3,
      "reaction_energy": 7.7,
      "error": 0.6
    },
    {
      "product": "C[C@@H]1CC(N)=N[C@H]1O",
      "barrier": 83.7,
      "reaction_energy": -40.6,
      "error": 2.1
    },
    {
      "product": "C=C(C)CC(N)N=O",
      "barrier": 85.9,
      "reaction_energy": 29.2,
      "error": 0.6
    },
    {
      "product": "CC(C)CON=C=N",
      "barrier": 104.9,
      "reaction_energy": 28.4,
      "error": 0.6
    }
  ]
}


{
  "reactant": "C/C(C=S)=C\\CO",
  "reactions_kcal_mol": [
    {
      "product": "CC1=CSC1CO",
      "barrier": 30.9,
      "reaction_energy": 1.0,
      "error": 0.5,
      "type": "ring closure (ring of 4)"
    },
    {
      "product": "CC(=C/S)/C=C/O",
      "barrier": 50.7,
      "reaction_energy": -2.9,
      "error": 0.5,
      "type": "[1,5] hydrogen shift"
    },
    {
      "product": "C[C@@H](C=S)[C@H]1CO1",
      "barrier": 71.5,
      "reaction_energy": 15.7,
      "error": 0.5
    },
    {
      "product": "C=C=C(C)C=S.O",
      "barrier": 82.1,
      "reaction_energy": 20.6,
      "error": 0.5,
      "type": "loss of water"
    }
  ]
}


{
  "reactant": "CC(N=N)C(C)(C)N",
  "reactions_kcal_mol": [
    {
      "product": "C/C=N/N.CC(C)=N",
      "barrier": 37.4,
      "reaction_energy": 12.2,
      "error": 0.6
    },
    {
      "product": "C/C=N\\N.CC(C)=N",
      "barrier": 38.8,
      "reaction_energy": 12.3,
      "error": 0.6
    },
    {
      "product": "C/C=N\\N.C=C(C)N",
      "barrier": 49.2,
      "reaction_energy": 16.2,
      "error": 0.6
    },
    {
      "product": "C=C(C)C(C)N=N.N",
      "barrier": 71.1,
      "reaction_energy": 17.1,
      "error": 0.6,
      "type": "loss of ammonia"
    },
    {
      "product": "C/C(=N\\N)C(C)(C)N",
      "barrier": 71.9,
      "reaction_energy": -6.9,
      "error": 0.6,
      "type": "[1,3] hydrogen shift"
    }
  ]
}


{
  "reactant": "C1CN2CC1N2.C=C(S)C1=NC1=O",
  "reactions_kcal_mol": [
    {
      "product": "O=C1N=C1[C@@H](S)CN1[C@@H]2CCN1C2",
      "barrier": 76.3,
      "reaction_energy": -17.1,
      "error": 0.9,
      "type": "addition"
    }
  ]
}